Isomers, calculated energies in kJ/mol (gas phase, electronic energies; best shapes found; machine-learned potential, ±3 kJ/mol)

isomer,energy
CC(C)OC(C)C(N)=O,0
C[C@H]1C[C@@](N)(O)[C@@H](C)O1,36
CC(C)/N=C(\O)C(C)O,47
CC(C)OC(C)C(=N)O,50

isomer,energy
N=CCC(=S)/C=C/Br,0
C=NSC(=C)/C=C/Br,65
BrC=C=C1CCNS1,81
C#C/C(=C/CN)SBr,98

isomer,energy
C#CC(F)Cl,0
C=C=C(F)Cl,4
FCC#CCl,19
FC#CCCl,57
FC1=C(Cl)C1,97

isomer,energy
C=C=C(CN=C=N)OC,0
C#CC(CN=C=N)OC,13
C#C/C(OC)=C(/N)N=C,32
C#CC1(OC)CN=C1N,35
C#CC1(OC)CNC1=N,36
C#C/C(OC)=C(\N)N=C,37